Lowest calculated barriers found (gas phase, no zero-point energy; products apart; machine-learned potential, ±0.5 kcal/mol)

Start: C/C(O)=N/C(C)Cl

| product | reaction energy (kcal/mol) | barrier (kcal/mol) | kind |
|---|---|---|---|
| C/C=N/C(C)=O.Cl | 12 | 13 | loss of hydrogen chloride |
| C.CC(=O)/N=C/Cl | 17 | 65 | loss of methane |
| C=C(O)NC(C)Cl | 11 | 68 | [1,3] hydrogen shift |